Lowest calculated barriers found (electronic energies, gas phase; products apart)

reaction, barrier, reaction energy (kcal/mol)
C=CC(C)C(O)=S >> C=CC(C)C(=O)S  29.7 ± 0.5  -1.9 ± 0.5
C=CC(C)C(O)=S >> C/C=C\C.O=C=S  38.5 ± 0.5  -9.8 ± 0.5
C=CC(C)C(O)=S >> C/C=C/C.O=C=S  38.5 ± 0.5  -10.9 ± 0.5
C=CC(C)C(O)=S >> C[C@@H]1[C@@H]2CS[C@]12O  53.8 ± 0.5  23.1 ± 0.5
C=CC(C)C(O)=S >> CC1=CCSC1O  63.5 ± 0.5  -6.0 ± 0.5
C=CC(C)C(O)=S >> C=C[C@@H]1S[C@@]1(C)O  66.4 ± 2.1  10.3 ± 0.5
C=CC(C)C(O)=S >> C#C.C/C=C(/O)S  73.0 ± 0.5  53.6 ± 0.5
CC(CBr)C(C)(C)C >> Br.C=C(C)C(C)(C)C  54.0 ± 0.6  18.8 ± 0.6
CC(CBr)C(C)(C)C >> CC(C)(C)C(C)(C)Br  56.1 ± 0.6  -2.6 ± 0.6
CC(CBr)C(C)(C)C >> CC(Br)CC(C)(C)C  68.4 ± 0.6  -1.4 ± 0.6
C=C=C1[C@@H]2C[C@@]1(S)CN2 >> CC#CC1CC(=S)CN1  25.0 ± 0.6  -21.1 ± 0.6
C=C=C1[C@@H]2C[C@@]1(S)CN2 >> C=C=C1C(=S)CNC1C  62.1 ± 0.6  -24.5 ± 0.6